Calculated reactions, lowest barriers found (electronic energies, gas phase; reactants and products apart; closed-shell steps only; from a machine-learned potential, ±0.7 kcal/mol)

reaction, barrier, reaction energy (kcal/mol)
C/[Si-]=[NH+]\C=C\O.CC1CC=NN1 -> CC1CC=N[NH+]1[SiH](C)[N-]/C=C/O | 51.7 | -15.2
C=C=NCC(=C)O -> C=C(O)CCC#N | 25.3 | -31.8
C=C=NCC(=C)O -> C=C1CN=C(C)O1 | 37.3 | -31.9
C=C=NCC(=C)O -> C#CN1CC1(C)O | 52.2 | 25.3
C=C=NCC(=C)O -> C=C1CNC(=C)O1 | 52.8 | -16.4
C=C=NCC(=C)O -> C=C=NCC(C)=O | 59.9 | -10.0
OC(=S)O/C(Cl)=C1/COCO1 -> O=C(S)O/C(Cl)=C1/COCO1 | 28.3 | -8.2
OC(=S)O/C(Cl)=C1/COCO1 -> O=C(Cl)C1COCO1.O=C=S | 33.5 | -31.3
OC(=S)O/C(Cl)=C1/COCO1 -> O/C(Cl)=C1/COCO1.O=C=S | 37.2 | -14.4
OC(=S)O/C(Cl)=C1/COCO1 -> O[C@]12O[C@@]1(Cl)[C@]1(COCO1)S2 | 60.3 | 21.2
CC#CC(Br)=C=C(C)CCl -> Br.C=C(C#CC#CC)CCl | 42.9 | 13.7
CC#CC(Br)=C=C(C)CCl -> C/C=C1C(Br)=C\1/C(C)=C/Cl | 51.8 | 7.0
CC#CC(Br)=C=C(C)CCl -> C=C(CCl)C1=C(Br)C/1=C\C | 53.8 | 9.8
CC#CC(Br)=C=C(C)CCl -> C=C=C1C(Br)=C1C(C)CCl | 59.8 | 26.7
CC#CC(Br)=C=C(C)CCl -> C=C=C=C(Br)/C=C(/C)CCl | 63.5 | -3.4
BN(N)C#CCC1CN1 -> N[N+]1=C2[BH-]1C2CC1CN1 | 50.2 | 17.3
BN(N)C#CCC1CN1 -> B[N+](=N)/[C-]=C/CC1CN1 | 68.7 | 34.4
C=C1OC1ON.CP(CO)CO -> CP(CO)CO[C@]1(C)O[C@@H]1ON | 45.4 | -33.7
C=C1OC1ON.CP(CO)CO -> CP(CO)COC[C@H]1O[C@@H]1ON | 62.0 | -20.6